Loss of ethanol: 6 computed examples (gas phase, no zero-point energy; products apart; closed-shell steps only; machine-learned potential, ±0.6 kcal/mol)

reaction energy in kcal/mol
CC1(CCO)CNC=N1 | CC1=NC=NC1.CCO | 18.7
COC(C)(S)CCO | CCO.COC(C)=S | 7.5
CCON1CCSC1 | C1=NCCS1.CCO | -23.9
CCOC(F)(Br)NN | CCO.N/N=C(\F)Br | 22.9
CCOC1C=CON1 | C1=CNOC=1.CCO | 50.0
CCON1CCSC1 | C1=NCSC1.CCO | -20.5